Computed reactions, easiest found (gas phase, electronic energies; products in contact; from a machine-learned potential, ±0.6 kcal/mol)

reaction, reaction energy, barrier (kcal/mol)
COCC(C#[O+])B(O)O >> C[OH+]CC(=C=O)B(O)O  +3.2  30.2
COCC(C#[O+])B(O)O >> C=O.C[O+]=C=CB(O)O  +42.4  78.1
COCC(C#[O+])B(O)O >> C=O.C[OH+]B(O)C=C=O  +19.4  80.4
COCC(C#[O+])B(O)O >> CO.[O+]#CC1COB1O  +25.8  88.1